Calculated barriers (gas phase, no zero-point energy; relative to separate molecules; from a machine-learned potential)

**NCN(C=O)CCO**

| product | barrier (kJ/mol) |
|---|---|
| C=N.O/C=N/CCO | 186 ± 2 |
| C=N.O/C=N\CCO | 210 ± 2 |
| NCN1CCOC1O | 218 ± 2 |
| C=NCCO.NC=O | 288 ± 2 |
| C=N.O=CNCCO | 296 ± 3 |
| C=CN(C=O)CN.O | 309 ± 2 |
| C=O.N/C=N\CCO | 341 ± 2 |
| C=O.CN(C=O)CN | 414 ± 2 |

---

**CC(=O)CN=S.CC1CC=NN1**

| product | barrier (kJ/mol) |
|---|---|
| CC(=O)CNS[C@@H]1C[C@@H](C)N=N1 | 39 ± 9 |
| C[C@@H]1C[C@H]([C@](C)(O)CN=S)N=N1 | 139 ± 9 |